Calculated reactions, lowest barriers found (gas phase, no zero-point energy; reactants and products apart)

**C#CCC(C)(CC)N=C**
→ C=C=CC/N=C(\C)CC: barrier 135 ± 3 kJ/mol, energy change -16 ± 3 kJ/mol
→ C#CCC(=C)CC.C=N: barrier 290 ± 3 kJ/mol, energy change +94 ± 3 kJ/mol
→ C=C1C=NC(C)(CC)C1: barrier 298 ± 3 kJ/mol, energy change -167 ± 3 kJ/mol

---

**OC1(Cl)OCO1.S=NCCl**
→ O=C(Cl)OCO/[SH]=N/CCl: barrier 92 ± 9 kJ/mol, energy change -103 ± 9 kJ/mol